Addition: 10 computed examples (electronic energies, gas phase; relative to separate molecules; closed-shell steps only; ±0.8 kcal/mol)

(barrier, reaction energy; kcal/mol)
C=CCBC.CC(C)N1C=CS1 | C=CCB(C)C1CSN1C(C)C | 5.8 | -28.7
C=C(C#N)CN.O=C(O)C1=CN1 | C[C@](C#N)(CN)[C@@H]1N=C1C(=O)O | 12.9 | -58.0
C/C(CF)=N\O.CC(C=N)C=N | C[C@H](C=N)[C@@H](N)[C@](C)(CF)N=O | 25.2 | 0.3
C=CC(N)CF.ON/C=C\S | C[C@H]([C@@H](C=S)NO)[C@H](N)CF | 26.3 | -23.1
C#C/C(C)=N/O.C=CP | C#C[C@](C)(N=O)[C@@H](C)P | 37.8 | -6.7
CCC1CCC1.O=C=NC(F)=S | O=C(CCC1CCC1)/N=C(/F)S | 42.8 | -14.1
C#C/C(C)=N/O.C=CP | C#CC(=C)N(O)CCP | 43.3 | -7.3
CCON=C=O.NC1=CCP1F | CCON(C=O)C1(N)C=CP1F | 45.6 | -15.2
C=C1C(=C)P1S.O[C@H]1O[C@@]1(Cl)Br | C=C1[C@H](CO[C@H]2O[C@@]2(Cl)Br)P1S | 53.6 | -19.8
CC(=S)OCS.N=C=NC=O | C=C(OCS)SOCN=C=N | 63.2 | 28.0